Calculated reactions and barriers (gas phase, electronic energies; products apart)

C/[CH:1]=C(/F)[S:2][CH2:3][CH3:4] → C[CH2:1]C(F)=[S:2].[CH2:3]=[CH2:4] (loss of ethylene): broken S2–C3, C4–H5; formed C1–H5; activation energy 1.94 ± 0.02 eV, energy change +0.74 ± 0.02 eV

C/[CH:1]=C(/F)[S:2][CH2:3]C → C[CH:1](C(F)=[S:2])[CH2:3]C ([1,3] shift of a group): broken S2–C3; formed C1–C3; activation energy 2.67 ± 0.09 eV, energy change -0.40 ± 0.02 eV

CCS/[C:2](=[CH:1]\C)[F:3] → CCS[C:2]#[C:1]C.[FH:3] (loss of hydrogen fluoride): broken C1–H4, C2–F3; formed F3–H4; activation energy 2.91 ± 0.02 eV, energy change +1.01 ± 0.02 eV

C/C=C(/F)[S:1][CH2:2][CH3:3] → C/C=C(/F)[SH:1].[CH2:2]=[CH2:3] (loss of ethylene): broken S1–C2, C3–H4; formed S1–H4; activation energy 2.91 ± 0.02 eV, energy change +1.21 ± 0.02 eV

C/[CH:1]=[C:2](/F)[S:3][CH2:4]C → C[C@@H:1]1[C@:2](F)([CH2:4]C)[S:3]1 (rearrangement): broken S3–C4; formed C1–S3, C2–C4; activation energy 2.94 ± 0.09 eV, energy change -0.26 ± 0.02 eV